Computed reactions, easiest found (electronic energies, gas phase; reactants and products apart; closed-shell steps only)

Reactant: CC(SC#CS)N(C)C
Product: C=CN(C)C.S=C=CS
Barrier: 30.9 ± 0.6 kcal/mol
Reaction energy: 12.5 ± 0.6 kcal/mol

Reactant: CC(SC#CS)N(C)C
Product: CC([S+]=C=C[S-])N(C)C
Barrier: 44.0 ± 0.6 kcal/mol
Reaction energy: 20.2 ± 0.6 kcal/mol

Reactant: C=CSC(O)O.CC(C)=NC=N
Product: CC(C)(CCSC(O)O)N=C=N
Barrier: 33.5 ± 0.8 kcal/mol
Reaction energy: -28.6 ± 0.8 kcal/mol

Reactant: C=CSC(O)O.CC(C)=NC=N
Product: C=C(SC(O)O)C(C)(C)/N=C\N
Barrier: 43.4 ± 0.9 kcal/mol
Reaction energy: -23.8 ± 0.8 kcal/mol

Reactant: C=CSC(O)O.CC(C)=NC=N
Product: CC(C)=NC(=N)C(C)SC(O)O
Barrier: 86.3 ± 0.9 kcal/mol
Reaction energy: -33.9 ± 0.8 kcal/mol

Reactant: CC(C)c1c[nH]c(=O)nc1N
Product: CC(C)c1c[nH]c(=O)[nH]c1=N
Barrier: 42.1 ± 0.8 kcal/mol
Reaction energy: -0.3 ± 0.8 kcal/mol

Reactant: CC(C)c1c[nH]c(=O)nc1N
Product: CC(C)c1cnc(=O)[nH]c1N
Barrier: 72.8 ± 0.8 kcal/mol
Reaction energy: 8.2 ± 0.8 kcal/mol

Reactant: CC(C)c1c[nH]c(=O)nc1N
Product: CC(C)C1C=[NH+]C([O-])=NC1=N
Barrier: 82.2 ± 0.8 kcal/mol
Reaction energy: 40.6 ± 0.8 kcal/mol

Reactant: CC(N)(N)O.CC1B(N)C1=O
Product: C/C=C(\O)B(N)OC(C)(N)N
Barrier: 6.2 ± 0.8 kcal/mol
Reaction energy: -81.3 ± 0.8 kcal/mol

Reactant: Nc1nc(=O)[nH]cc1CCl
Product: Nc1nc(O)ncc1CCl
Barrier: 36.8 ± 0.7 kcal/mol
Reaction energy: -1.2 ± 0.7 kcal/mol

Reactant: Nc1nc(=O)[nH]cc1CCl
Product: N=c1[nH]c(=O)[nH]cc1CCl
Barrier: 44.1 ± 0.7 kcal/mol
Reaction energy: 1.6 ± 0.7 kcal/mol

Reactant: Nc1nc(=O)[nH]cc1CCl
Product: Nc1[nH]c(=O)ncc1CCl
Barrier: 72.9 ± 0.7 kcal/mol
Reaction energy: 6.9 ± 0.7 kcal/mol

Reactant: Nc1nc(=O)[nH]cc1CCl
Product: N=C1N=C([O-])[NH+]=CC1CCl
Barrier: 82.6 ± 0.7 kcal/mol
Reaction energy: 42.8 ± 0.7 kcal/mol

Reactant: C/C=C/CCC(C)(C)CO
Product: C/C=C/CCC(C)C.C=O
Barrier: 91.8 ± 0.4 kcal/mol
Reaction energy: 19.5 ± 0.4 kcal/mol

Reactant: C/C=C/CCC(C)(C)CO
Product: C=C(C)CC/C=C/C.CO
Barrier: 112.0 ± 0.4 kcal/mol
Reaction energy: 25.2 ± 0.4 kcal/mol

Reactant: C/C(=C/O)N=C=C=S
Product: C/C(C=O)=N/C=C=S
Barrier: 11.4 ± 2.1 kcal/mol
Reaction energy: -11.4 ± 2.1 kcal/mol

Reactant: C/C(=C/O)N=C=C=S
Product: C=C=CO.N#CC=S
Barrier: 52.7 ± 2.1 kcal/mol
Reaction energy: 17.4 ± 2.1 kcal/mol

Reactant: C/C(=C/O)N=C=C=S
Product: CC1=NC(=C=S)OC1
Barrier: 73.2 ± 2.1 kcal/mol
Reaction energy: -15.9 ± 2.1 kcal/mol

Reactant: CC(C)C[C@H]1C[C@]1(C)CF
Product: CC(C)/C=C/C(C)(C)CF
Barrier: 79.9 ± 0.7 kcal/mol
Reaction energy: -6.7 ± 0.7 kcal/mol